Substituent effects on [R]CN=C=S with methoxide (substitution at carbon), computed (gas phase, no zero-point energy; relative to the pair in contact; products in contact; lowest routes found; ±0.8 kcal/mol)

R = 4-pyridyl: C[O-].S=C=NCc1ccncc1 → COCc1ccncc1.N#C[S-]

| R | barrier (kcal/mol) | reaction energy (kcal/mol) |
|---|---|---|
| 4-pyridyl | 8 | -46 |
| 4-(trifluoromethyl)phenyl | 12 | -41 |
| cyclobutyl | 13 | -43 |
| methoxy | 13 | -45 |
| cyclopropyl | 13 | -45 |
| ethyl | 13 | -40 |
| 4-chlorophenyl | 15 | -40 |
| 4-cyanophenyl | 15 | -42 |